Hydrogen transfer between molecules, calculated reaction energy and barrier (gas phase, electronic energies; relative to the pair in contact; products in contact; from a machine-learned potential)

reaction energy, barrier in kcal/mol
FCC1CO1.[OH-]>>FCC1[CH-]O1.O  +8.2 ± 0.4  8.9 ± 0.4
CC(C)(C)C1CO1.[OH-]>>CC(C)(C)C1[CH-]O1.O  +13.0 ± 0.3  13.6 ± 0.3
BrC1CO1.[O-]O>>Br[C-]1CO1.OO  -3.9 ± 0.5  1.0 ± 0.4
FC(F)(F)C1CO1.[OH-]>>FC(F)(F)[C-]1CO1.O  -3.3 ± 0.6  1.0 ± 0.6
CC#CC1CO1.[CH2-]C#N>>CC#N.[CH2-]C#CC1CO1  -0.4 ± 0.6  14.7 ± 0.6
CP(C)C1CO1.[OH-]>>CP(C)[C-]1CO1.O  +6.8 ± 0.5  8.5 ± 0.5
CC(=O)CC1CO1.[F-]>>C=C([O-])CC1CO1.F  -0.2 ± 0.6  6.3 ± 0.6
C[O-].c1ccc(CC2CO2)cc1>>CO.c1ccc([CH-]C2CO2)cc1  +0.5 ± 0.5  14.2 ± 0.5
C=CCc1ccccc1.C=[N+]([O-])[O-]>>C[N+](=O)[O-].[CH2-]/C=C/c1ccccc1  +8.2 ± 0.9  23.1 ± 0.9
C=C[O-].CC(=O)C1CO1>>C=C([O-])C1CO1.C=CO  +7.3 ± 0.4  9.7 ± 0.4
C#CCC1CO1.[CH2-]C#N>>C#CCC1[CH-]O1.CC#N  +21.3 ± 0.7  25.1 ± 0.7
CC(=O)OC1CO1.[C-]#N>>C#N.C=C([O-])OC1CO1  +11.7 ± 0.6  15.8 ± 0.6
CP(C)C1CO1.[CH2-]C#N>>CC#N.CP(C)C1[CH-]O1  +19.8 ± 0.7  24.2 ± 0.6
[CH2-]C#N.c1cc(C2CO2)ccn1>>CC#N.c1cc(C2[CH-]O2)ccn1  +16.2 ± 0.8  21.8 ± 0.8
C=CCc1ccccc1.C=[N+]([O-])[O-]>>C=C[CH-]c1ccccc1.C[N+](=O)[O-]  +7.7 ± 0.9  23.1 ± 0.9